Calculated barriers (electronic energies, gas phase; from a machine-learned potential, ±0.6 kcal/mol)

C#CNC(C)(C)OC
1. C=C(C)OC.C=C=N; Ea = 47.3 kcal/mol
2. C#CN=C(C)C.CO; Ea = 50.7 kcal/mol  (loss of methanol)
3. C#CNC(=C)C.CO; Ea = 62.3 kcal/mol  (loss of methanol)
4. C=C=NC(C)(C)OC; Ea = 75.2 kcal/mol
5. C.C#C/N=C(\C)OC; Ea = 95.0 kcal/mol  (loss of methane)

---

CB(C)CCN
1. C=CB(C)C.N; Ea = 50.2 kcal/mol  (loss of ammonia)
2. CBCCCN; Ea = 68.9 kcal/mol

---

CCCN=C=C=C1NCO1
1. C=[NH+]C([O-])=C=C=NCCC; Ea = 33.3 kcal/mol  (ring opening)
2. C=O.CCCN=C=C=C=N; Ea = 37.3 kcal/mol  (retro-[2+2] cycloaddition)